[1,5] shift of a group, calculated (gas phase, no zero-point energy; closed-shell steps only)

(barrier; eV)
C=CCC1=[NH+]C=CC1C(C)(C)C → C=CCC1(C(C)(C)C)C=CC=[NH+]1: 1.28 ± 0.04
CN1C/C1=C/C(F)=C=O → C=C1C=C(F)C(=O)N1C: 1.35 ± 0.03
CC(=O)OC(=O)C=C1CC1 → C=C1C=C(OC(C)=O)OC1: 1.65 ± 0.02
C=CC1=CN=C(C)C1(N)C#N → C=CC1(C#N)C=NC(C)=C1N: 1.86 ± 0.04
NCC(S)=C=C=C=O → C=C(S)C#CC(N)=O: 1.99 ± 0.03
BrCc1ccco1 → C=C1C=CC(Br)O1: 2.00 ± 0.02
Clc1ccc(CBr)cc1 → C=C1C=CC(Cl)(Br)C=C1: 2.68 ± 0.09
FC(F)(F)c1ccc(CBr)cc1 → C=C1C=CC(Br)(C(F)(F)F)C=C1: 2.85 ± 0.09
C=C(F)OC1=C(C#N)CO1 → C=C(F)N=C=C1COC1=O: 3.20 ± 0.03
C/C=N/C(C)=C/PC → C/C(C=P)=N/C(C)C: 3.58 ± 0.03
FC(F)(F)c1ccc(CBr)cc1 → FC(F)=C1C=CC(F)(CBr)C=C1: 4.39 ± 0.04
C/C(F)=C/C1=NC1C → CC(C)(F)/C=C1C=N\1: 4.45 ± 0.03